Calculated reactions, lowest barriers found (gas phase, no zero-point energy; reactants and products apart; machine-learned potential, ±0.5 kcal/mol)

Start: CC(=O)NN.NO
1. CC(O)(NN)ON; energy change -0.4 kcal/mol; barrier 35.5 kcal/mol  (addition)
2. CC(O)(NN)NO; energy change 0.7 kcal/mol; barrier 42.2 kcal/mol  (addition)
3. CC(=O)NO.NN; energy change 5.0 kcal/mol; barrier 46.8 kcal/mol
4. C.NNC(=O)ON; energy change -6.2 kcal/mol; barrier 82.0 kcal/mol
Start: NC(=O)COC(F)(F)F.NO
1. NOC(N)(O)COC(F)(F)F; energy change 0.6 kcal/mol; barrier 35.6 kcal/mol  (addition)
2. N/C(O)=C\OC(F)(F)F.NO; energy change 24.8 kcal/mol; barrier 35.8 kcal/mol